Calculated reactions, lowest barriers found (electronic energies, gas phase; reactants and products apart; from a machine-learned potential, ±0.5 kcal/mol)

{"reactant": "CC(=O)OO.CN", "reactions_kcal_mol": [{"product": "CC(=O)O.C[NH2+][O-]", "barrier": 16, "reaction_energy": -8}, {"product": "CNC(C)(O)OO", "barrier": 31, "reaction_energy": -3, "type": "addition"}, {"product": "CNC(C)=O.OO", "barrier": 33, "reaction_energy": -1}, {"product": "CC(=O)CN.OO", "barrier": 76, "reaction_energy": 12}]}
{"reactant": "CC(=O)OO.[Li][CH3]", "reactions_kcal_mol": [{"product": "[Li][O]C(C)(C)OO", "barrier": 18, "reaction_energy": -47}]}
{"reactant": "O=C(O)CCC(=O)OO.O=[N+]([O-])O", "reactions_kcal_mol": [{"product": "O.O=C(CCC(=O)O[N+](=O)[O-])OO", "barrier": 34, "reaction_energy": 10}]}
{"reactant": "C=[N+](C)[O-].N#CCC(=O)OO", "reactions_kcal_mol": [{"product": "CN1COC(CC#N)(OO)O1", "barrier": 9, "reaction_energy": -13, "type": "[3+2] cycloaddition"}, {"product": "CN1CN=C(CC(=O)OO)O1", "barrier": 9, "reaction_energy": -27, "type": "[3+2] cycloaddition"}]}